Calculated reactions, lowest barriers found (gas phase, no zero-point energy; products apart; closed-shell steps only; ±2 kJ/mol)

Reactant: O=C1O[C@H]2C[SiH2][C@@H]12
Product: O=C=C[SiH2]CC=O
Barrier: 133 kJ/mol
Reaction energy: -21 kJ/mol

Reactant: O=C1O[C@H]2C[SiH2][C@@H]12
Product: OC1=C2[SiH2]CC2O1
Barrier: 367 kJ/mol
Reaction energy: 175 kJ/mol

* * *

Reactant: N=C(CNCN)ON
Product: N=C1CNCN1.NO
Barrier: 198 kJ/mol
Reaction energy: 29 kJ/mol

Reactant: N=C(CNCN)ON
Product: C=NCC(=N)ON.N
Barrier: 234 kJ/mol
Reaction energy: 54 kJ/mol

Reactant: N=C(CNCN)ON
Product: C=N.N=C(CN)ON
Barrier: 252 kJ/mol
Reaction energy: 77 kJ/mol

Reactant: N=C(CNCN)ON
Product: C=C(N)ON.N=CN
Barrier: 292 kJ/mol
Reaction energy: 60 kJ/mol

Reactant: N=C(CNCN)ON
Product: NOC1(N)CNCN1
Barrier: 299 kJ/mol
Reaction energy: -23 kJ/mol